Calculated reactions, lowest barriers found (gas phase, no zero-point energy; reactants and products apart)

From CC(C)=Cc1ccncc1
1. C=C(C)/C=C1/C=CN=CC1; barrier 53.1 ± 0.7 kcal/mol; reaction energy +29.9 ± 0.7 kcal/mol
From C/C(S)=C/C(N)=O
1. CC(=S)/C=C(/N)O; barrier 4.5 ± 0.5 kcal/mol; reaction energy +3.0 ± 0.5 kcal/mol
2. CC(S)=C=C(N)O; barrier 67.3 ± 0.5 kcal/mol; reaction energy +42.9 ± 0.5 kcal/mol
3. CC(=S)CC(=N)O; barrier 71.8 ± 0.5 kcal/mol; reaction energy +15.0 ± 0.5 kcal/mol
From C/C=C\C(F)F.c1ccoc1
1. C[C@@H]1[C@H](C(F)F)[C@@H]2C=C[C@H]1O2; barrier 21.8 ± 0.8 kcal/mol; reaction energy -13.6 ± 0.8 kcal/mol
2. C[C@@H](C=C(F)F)[C@@H]1CC=CO1; barrier 45.2 ± 0.8 kcal/mol; reaction energy -4.3 ± 0.8 kcal/mol
3. C=C[C@@H](C(F)F)[C@H]1C=COC1; barrier 46.0 ± 0.8 kcal/mol; reaction energy -4.5 ± 0.8 kcal/mol
4. C/C=C(\C(F)F)C1C=CCO1; barrier 59.5 ± 0.8 kcal/mol; reaction energy -4.1 ± 0.8 kcal/mol
5. C/C=C\C(F)(F)C1C=CCO1; barrier 66.3 ± 0.8 kcal/mol; reaction energy -6.1 ± 0.8 kcal/mol
From C=C/C=C/C.Oc1ccccc1
1. C/C=C/[C@@H](C)[C@@H]1C=CC=CC1=O; barrier 33.8 ± 0.5 kcal/mol; reaction energy -2.5 ± 0.5 kcal/mol
2. C/C=C/[C@@H](C)[C@H]1C=CC=CC1=O; barrier 33.8 ± 0.5 kcal/mol; reaction energy -1.6 ± 0.5 kcal/mol
3. C=C[C@@H](CC)[C@H]1C=CC=CC1=O; barrier 36.7 ± 0.5 kcal/mol; reaction energy 0.0 ± 0.5 kcal/mol
4. C/C=C/[C@@H]1C[C@H]2C=C[C@@H]1C=C2O; barrier 37.7 ± 0.5 kcal/mol; reaction energy +5.2 ± 0.5 kcal/mol
5. CC/C=C/COc1ccccc1; barrier 65.7 ± 0.5 kcal/mol; reaction energy -9.8 ± 0.5 kcal/mol
6. CC=C=CC[C@@H]1C=CC=C[C@H]1O; barrier 66.7 ± 0.5 kcal/mol; reaction energy +28.3 ± 0.5 kcal/mol
From C=C1NC1C#N.C=NC(C)N=S
1. C=NC(C)N=S.CC1=NC1C#N; barrier 18.8 ± 2.2 kcal/mol; reaction energy -10.4 ± 2.2 kcal/mol
2. C=C1NC1/C=N/C/N=C(\C)N=S; barrier 38.7 ± 2.2 kcal/mol; reaction energy -10.7 ± 2.2 kcal/mol
From C=C/C=C/C(C)=O.C=[N+](C)[O-]
1. CC(=O)/C=C/C1CCN(C)O1; barrier 12.3 ± 0.8 kcal/mol; reaction energy -25.8 ± 0.8 kcal/mol
2. C=C/C=C/C1(C)OCN(C)O1; barrier 13.6 ± 0.8 kcal/mol; reaction energy -14.2 ± 0.8 kcal/mol